Lowest calculated barriers found (gas phase, electronic energies; products apart)

{
  "reactant": "C/C(=C\\N)C(C)(O)P",
  "reactions_kj_mol": [
    {
      "product": "C/C(O)=C(\\C)C(N)P",
      "reaction_energy": -17,
      "barrier": 174,
      "error": 2,
      "type": "[1,3] shift of a group"
    },
    {
      "product": "CC(=O)/C(C)=C/N.P",
      "reaction_energy": 8,
      "barrier": 197,
      "error": 2
    },
    {
      "product": "CC(=P)/C(C)=C/N.O",
      "reaction_energy": 28,
      "barrier": 209,
      "error": 2,
      "type": "loss of water"
    },
    {
      "product": "C[C@@]1(O)P[C@@]1(C)CN",
      "reaction_energy": 6,
      "barrier": 252,
      "error": 9
    },
    {
      "product": "C/C=C\\N.CC(=O)P",
      "reaction_energy": 48,
      "barrier": 255,
      "error": 3
    },
    {
      "product": "C=C(P)/C(C)=C/N.O",
      "reaction_energy": 47,
      "barrier": 262,
      "error": 2,
      "type": "loss of water"
    }
  ]
}